Calculated reactions (electronic energies, gas phase; reactants and products apart; closed-shell steps only)

C1OC([NH2:1])=[CH:2]S1>>C1OC(=[NH:1])[CH2:2]S1
broken N1–H3; formed C2–H3
Ea = 251 ± 2 kJ/mol   ΔE -39 ± 2 kJ/mol

C1=[C:2]([NH2:1])[O:3]CS1>>C(SC[OH:3])=[C:2]=[NH:1]
broken N1–H4, C2–O3; formed O3–H4
Ea = 283 ± 2 kJ/mol   ΔE 78 ± 2 kJ/mol

N[C:1]1=CS[CH2:2]O1>>N[CH:1]1C=[S+][CH-:2]O1
broken C2–H3; formed C1–H3
Ea = 288 ± 2 kJ/mol   ΔE 148 ± 2 kJ/mol


NOC1([SH:1])CO1.O=[C:2](OON1NS1)[F:3]>>NOC1([S:1][C:2](=O)OON2NS2)CO1.[FH:3]
broken S1–H4, C2–F3; formed S1–C2, H4–F3
Ea = 189 ± 4 kJ/mol   ΔE -18 ± 4 kJ/mol

F[C:3](OON1NS1)=[O:2].NOC1([SH:1])CO1>>NO[C@@]1([S:1][C@@:3](F)(OON2NS2)[OH:2])CO1
broken S1–H4; formed S1–C3, H4–O2
Ea = 194 ± 4 kJ/mol   ΔE -7 ± 4 kJ/mol


CCO[P:1](C)C(F)[SH:2]>>CCO[PH:1]1(C)C(F)[S:2]1
broken S2–H3; formed P1–S2, P1–H3
Ea = 107 ± 2 kJ/mol   ΔE 54 ± 2 kJ/mol

CCOP(C)[CH:1]([F:2])[SH:3]>>CCOP(C)[CH:1]=[S:3].[FH:2]
broken C1–F2, S3–H4; formed F2–H4
Ea = 198 ± 2 kJ/mol   ΔE 47 ± 2 kJ/mol

CP(C(F)[SH:3])[O:2][CH2:1]C>>CP(C(F)[S:3][CH2:1]C)[OH:2]
broken C1–O2, S3–H4; formed C1–S3, O2–H4
Ea = 269 ± 2 kJ/mol   ΔE -32 ± 2 kJ/mol

CP(C(F)S)[O:3][CH2:2][CH3:1]>>CP(C(F)S)[OH:3].[CH2:1]=[CH2:2]
broken C1–H4, C2–O3; formed O3–H4
Ea = 279 ± 2 kJ/mol   ΔE 71 ± 2 kJ/mol

CCO[P:1](C)[CH:2](F)[SH:3]>>CCO[PH:1]C.F[CH:2]=[S:3]
broken P1–C2, S3–H4; formed P1–H4
Ea = 374 ± 2 kJ/mol   ΔE 108 ± 2 kJ/mol


C/[C:1](N)=C(/Cl)C(Cl)=[C:2]=O>>C[C:1]1(N)C(Cl)=C(Cl)[C:2]1=O
formed C1–C2
Ea = 98 ± 3 kJ/mol   ΔE -6 ± 3 kJ/mol

N/C(=C(\Cl)C(Cl)=[C:2]=O)[CH3:1]>>NC(/C(Cl)=C(/Cl)[CH:2]=O)=[CH2:1]
broken C1–H3; formed C2–H3
Ea = 138 ± 3 kJ/mol   ΔE 1 ± 3 kJ/mol

C/C(N)=[C:1](\C(Cl)=[C:3]=O)[Cl:2]>>CC(N)=[C:1]=C(Cl)[C:3](=O)[Cl:2]
broken C1–Cl2; formed Cl2–C3
Ea = 174 ± 3 kJ/mol   ΔE 7 ± 3 kJ/mol


C1[C@@H]2O[C@H]1[CH:2]=[CH:1]2.CCNC(=[CH2:3])[OH:4]>>CCNC([CH2:3][C@H:1]1[C@@H]2C[C@@H](O2)[CH2:2]1)=[O:4]
broken O4–H5; formed C1–C3, C2–H5
Ea = 54 ± 4 kJ/mol   ΔE -276 ± 4 kJ/mol

C1[C@@H]2O[C@H]1[CH:2]=[CH:1]2.CCNC(=[CH2:3])[OH:4]>>CCNC([CH2:3][C@@H:1]1[C@@H]2C[C@@H](O2)[CH2:2]1)=[O:4]
broken O4–H5; formed C1–C3, C2–H5
Ea = 63 ± 4 kJ/mol   ΔE -267 ± 4 kJ/mol

C1[C@@H]2O[C@H]1[CH:2]=[CH:1]2.CC[NH:4]C(O)=[CH2:3]>>CC/[N:4]=C(\O)[CH2:3][C@H:1]1[C@@H]2C[C@@H](O2)[CH2:2]1
broken N4–H5; formed C1–C3, C2–H5
Ea = 79 ± 4 kJ/mol   ΔE -218 ± 4 kJ/mol


C=C[B:1](CC)[CH:2](N)[CH3:3]>>C=C[BH-:1](CC)[CH2:3][CH:2]=[NH2+]
broken B1–C2, C3–H4; formed B1–C3, B1–H4
Ea = 139 ± 2 kJ/mol   ΔE 78 ± 2 kJ/mol

C=C[B:1](CC)C([CH3:2])[NH2:3]>>C=C[B-:1]1(CC)C([NH3+:3])[CH2:2]1
broken C2–H4; formed B1–C2, N3–H4
Ea = 267 ± 2 kJ/mol   ΔE 133 ± 2 kJ/mol

C=CB(CC)[CH:1]([CH3:2])[NH2:3]>>C=CB(CC)[CH:1]=[NH:3].[CH4:2]
broken C1–C2, N3–H4; formed C2–H4
Ea = 285 ± 9 kJ/mol   ΔE 67 ± 2 kJ/mol